Easiest reactions found, calculated (gas phase, no zero-point energy; machine-learned potential, ±3 kJ/mol)

From CC[C@@H]1[C@H](O)N[C@@]12CCCO2
* CC[C@H](C=O)[C@@]1(N)CCCO1, Ea = 174 kJ/mol   energy change -40 kJ/mol